Easiest computed reactions found for C=C(C)C1CO1, by partner (gas phase, no zero-point energy; relative to separate molecules; machine-learned potential, ±0.02 eV)

barrier and reaction energy in eV
dimethylborane → CB(C)C(C)(C)C1CO1   0.49   -1.26
phosphaethene → C=C(CCP)C1CO1   0.83   -1.03
1,3-butadiene → C[C@]1([C@H]2CO2)CC=CCC1   1.05   -1.85
1-methoxybutadiene → CO[C@H]1C=CC[C@@](C)([C@@H]2CO2)C1   1.17   -1.73
hydrogen cyanide → C=C(CC=N)C1CO1   1.46   -0.34
imidazole → C=C(CC1NC=CN1)C1CO1   1.91   0.50